Isomers by computed energy, kJ/mol (electronic energies, gas phase; best shapes found; ±1.7 kJ/mol)

O=C=C1C=COCO1 < O=C1[C@@H]2O[C@@H]2[C@]12CO2 < O=C1C2=CC1OCO2
0, 141, 248